Isomers, calculated energies in kcal/mol (electronic energies, gas phase; best shapes found)

BC(CO)c1ccc(F)cc1 < [BH3-]C(C=[OH+])c1ccc(F)cc1 < BC(O)/C=C1\C=CC(F)=CC1
0.0, 15.3 ± 0.8, 30.1 ± 0.8

---

[C-]#[N+]C(O)=C(F)F < OC12N=C1C2(F)F < OC#[N+][C-]=C(F)F
0.0, 35.4 ± 0.5, 41.6 ± 0.5

---

CN[C@@H]1CN=C(O)[C@H]1CN=O < C=[N+]([O-])N1CC(NC)C=C1O < C=NON1CC(NC)C=C1O
0.0, 29.6 ± 0.8, 38.2 ± 0.8

---

Cc1ncc(CCl)n1C < Cc1nc(CCl)cn1C < Cn1[c-][n+](C)cc1CCl < [C-]#[N+]C(C)(/C=N/C)CCl < C=C1C(Cl)N(C)[C]N1C < CN1[C][NH+](C)[C-]=C1CCl
0.0, 0.6 ± 0.6, 34.4 ± 0.6, 42.5 ± 0.7, 45.8 ± 0.6, 105.2 ± 0.6

---

C=NSCCN < C=NNCCS < CN1NCCS1 < C=NN(C)SC < C=CSN(C)N < C=CNN(C)S
0.0, 10.9 ± 0.4, 11.5 ± 0.4, 20.5 ± 0.4, 25.6 ± 0.4, 28.1 ± 0.4

---

C=C1NC(=O)C(=C=O)CS1 < C=C1N=C(O)C(=C=O)CS1 < C=C(N=C=O)SCC=C=O < O=C=C1CSC2CN2C1=O < C=C=NC(=O)C(=C=O)CS
0.0, 7.6 ± 0.7, 17.2 ± 0.7, 22.6 ± 0.7, 29.6 ± 0.7

---

CCC(F)(P)C(C)=O < CC/C(F)=C(/O)CP < C=C(O)C(CC)=[PH2]F < C=C(O)C(F)(P)CC < CC[C@@]1(F)P[C@@]1(C)O
0.0, 10.1 ± 0.6, 10.5 ± 0.6, 12.7 ± 0.6, 13.4 ± 0.6

---

CCC(C)=C=C=NC < C=C(C#CNC)CC < C=N[C]/C=C(\C)CC < C=N[C]/C=C(/C)CC
0.0, 2.1 ± 0.6, 6.6 ± 0.6, 6.7 ± 0.6

---

CC[SiH]=C=O < O=C[SiH]1CC1 < CC[Si]1=CO1 < C=C/[SiH]=C\O < OC=[Si]1CC1
0.0, 7.8 ± 0.3, 17.4 ± 0.3, 24.5 ± 0.4, 35.5 ± 0.4

---

O=C(O)C(O)CO < O=C(CO)C(O)O < O/C=C(/O)C(O)O < OCC(O)=C(O)O < OC(O)[C@@H]1O[C@@H]1O
0.0, 15.4 ± 0.3, 24.8 ± 0.3, 24.9 ± 0.3, 31.8 ± 0.3